Easiest reactions found, calculated (gas phase, electronic energies; reactants and products apart; closed-shell steps only; from a machine-learned potential)

Reactant: NC1CC(=S)CNP1SS
Product: N[C@H]1C[C@@]2(S)CN2P1SS
Barrier: 51.9 ± 0.7 kcal/mol
Reaction energy: +20.3 ± 0.7 kcal/mol

Reactant: NC1CC(=S)CNP1SS
Product: NC1CC(=S)CN=P1.SS
Barrier: 56.6 ± 0.7 kcal/mol
Reaction energy: +42.2 ± 0.7 kcal/mol

Reactant: NC1CC(=S)CNP1SS
Product: NC1C=C(S)CNP1SS
Barrier: 63.4 ± 0.7 kcal/mol
Reaction energy: +1.4 ± 0.7 kcal/mol

Reactant: CCNNC
Product: CC=N.CN
Barrier: 66.1 ± 2.0 kcal/mol
Reaction energy: -9.0 ± 0.4 kcal/mol

Reactant: CCNNC
Product: C=N.CCN
Barrier: 66.7 ± 2.0 kcal/mol
Reaction energy: -4.7 ± 0.4 kcal/mol

Reactant: CCNNC
Product: C.C=NNC
Barrier: 85.6 ± 2.0 kcal/mol
Reaction energy: +9.3 ± 0.3 kcal/mol

Reactant: OC1OCCOC1=S
Product: S[C@]12OCCO[C@H]1O2
Barrier: 44.1 ± 0.6 kcal/mol
Reaction energy: +18.2 ± 0.6 kcal/mol

Reactant: OC1OCCOC1=S
Product: O=CC(=S)OCCO
Barrier: 45.2 ± 0.6 kcal/mol
Reaction energy: +4.4 ± 0.6 kcal/mol

Reactant: OC1OCCOC1=S
Product: C=COC(O)C(=O)S
Barrier: 56.8 ± 0.6 kcal/mol
Reaction energy: -0.7 ± 0.6 kcal/mol

Reactant: OC1OCCOC1=S
Product: O=COCCO.[C-]#[S+]
Barrier: 59.5 ± 0.6 kcal/mol
Reaction energy: +32.8 ± 0.6 kcal/mol

Reactant: OC1OCCOC1=S
Product: O=CCO/C(S)=C\O
Barrier: 66.0 ± 0.6 kcal/mol
Reaction energy: +12.1 ± 0.6 kcal/mol

Reactant: OC1OCCOC1=S
Product: OC1=C(S)OCCO1
Barrier: 66.4 ± 0.6 kcal/mol
Reaction energy: +5.6 ± 0.6 kcal/mol

Reactant: OC1OCCOC1=S
Product: O=CCOC(O)C=S
Barrier: 74.4 ± 0.6 kcal/mol
Reaction energy: +11.0 ± 0.6 kcal/mol

Reactant: FC1OCCCS1
Product: F[C]OCCCS
Barrier: 59.4 ± 0.5 kcal/mol
Reaction energy: +45.5 ± 0.5 kcal/mol

Reactant: FC1OCCCS1
Product: O=CSCCCF
Barrier: 75.7 ± 0.5 kcal/mol
Reaction energy: -1.5 ± 0.5 kcal/mol

Reactant: FC1OCCCS1
Product: C=CCSC(O)F
Barrier: 79.2 ± 0.5 kcal/mol
Reaction energy: +12.4 ± 0.5 kcal/mol

Reactant: FC1OCCCS1
Product: CCCOC(F)=S
Barrier: 80.5 ± 2.1 kcal/mol
Reaction energy: +1.6 ± 0.5 kcal/mol

Reactant: FC1OCCCS1
Product: C=CCOC(F)S
Barrier: 81.8 ± 2.1 kcal/mol
Reaction energy: +22.0 ± 0.5 kcal/mol

Reactant: FC1OCCCS1
Product: FCCCOC=S
Barrier: 84.0 ± 0.5 kcal/mol
Reaction energy: +9.9 ± 0.5 kcal/mol

Reactant: FC1OCCCS1
Product: C[C@H]1CO[C@@H](F)S1
Barrier: 94.6 ± 0.5 kcal/mol
Reaction energy: -2.3 ± 0.5 kcal/mol

Reactant: CC1NC1(C)C.NC(=S)N=O
Product: CC1[NH+](C(N)([S-])N=O)C1(C)C
Barrier: 8.2 ± 0.8 kcal/mol
Reaction energy: +2.5 ± 0.8 kcal/mol

Reactant: CC1NC1(C)C.NC(=S)N=O
Product: C[C@H]1N[C@@]1(C)CO/N=C(/N)S
Barrier: 44.7 ± 2.1 kcal/mol
Reaction energy: -22.2 ± 0.8 kcal/mol

Reactant: CC1=C(S)OP(N)C1Cl
Product: C/C(=C/P(N)Cl)C(=O)S
Barrier: 26.5 ± 0.7 kcal/mol
Reaction energy: -2.8 ± 0.6 kcal/mol

Reactant: CC1=C(S)OP(N)C1Cl
Product: CC1=CP(N)OC1(S)Cl
Barrier: 27.4 ± 0.7 kcal/mol
Reaction energy: -0.6 ± 0.6 kcal/mol

Reactant: CC1=C(S)OP(N)C1Cl
Product: CC(=C=S)C(Cl)P(N)O
Barrier: 43.1 ± 0.6 kcal/mol
Reaction energy: +15.2 ± 0.6 kcal/mol

Reactant: CC1=C(S)OP(N)C1Cl
Product: C[C@H](C(=O)S)[C@H](Cl)P=N
Barrier: 46.1 ± 0.6 kcal/mol
Reaction energy: +23.3 ± 0.6 kcal/mol

Reactant: CC1=C(S)OP(N)C1Cl
Product: C[C@H]1C(=S)OP(N)[C@H]1Cl
Barrier: 54.7 ± 0.6 kcal/mol
Reaction energy: -7.3 ± 0.6 kcal/mol

Reactant: CC1=C(S)OP(N)C1Cl
Product: C/C(=C(/O)S)C(Cl)P=N
Barrier: 57.1 ± 0.7 kcal/mol
Reaction energy: +35.8 ± 0.6 kcal/mol

Reactant: CC1=C(S)OP(N)C1Cl
Product: C/C(C(=O)S)=C(\Cl)PN
Barrier: 58.6 ± 0.6 kcal/mol
Reaction energy: +20.2 ± 0.6 kcal/mol

Reactant: CC1=C(S)OP(N)C1Cl
Product: Cc1c(S)opc1Cl.N
Barrier: 60.2 ± 0.6 kcal/mol
Reaction energy: +19.4 ± 0.6 kcal/mol